[R]C=N with hydrogen chloride: calculated barriers for 5 substituents R (gas phase, no zero-point energy; reactants and products apart; closed-shell steps only; lowest routes found; from a machine-learned potential, ±0.5 kcal/mol)

R = 2-hydroxyethyl: Cl.N=CCCO → N=C(Cl)CCO.[H][H]

| R | barrier (kcal/mol) | reaction energy (kcal/mol) |
|---|---|---|
| 2-hydroxyethyl | 71 | +11 |
| H | 71 | +11 |
| methylthio | 73 | +15 |
| chloromethyl | 73 | +14 |
| hydroxymethyl | 74 | +12 |